COc1ccc(C#N)cc1 with 10 partners: lowest computed barriers found (electronic energies, gas phase; relative to separate molecules; closed-shell steps only; from a machine-learned potential, ±4 kJ/mol)

barrier and reaction energy in kJ/mol
ozone → CO[C@]12C=CC(C#N)=C[C@H]1OOO2   51   -98
vinyl alcohol → COc1ccc(C(=N)CC=O)cc1   102   -57
hydrogen bromide → COc1ccc(C(=N)Br)cc1   117   -23
hydrogen chloride → COc1ccc(C(=N)Cl)cc1   141   -19
1-methoxybutadiene → COC/C=C\Cc1cc(C#N)ccc1OC   200   -72
silane → COc1ccc(/C=N/[SiH3])cc1   213   -94
methanol → COC(=N)c1ccc(OC)cc1   213   -52
phosphine → COc1ccc(C(=N)P)cc1   221   -24
ethanol → CCOC(=N)c1ccc(OC)cc1   222   -52
methanethiol → COc1ccc([C]NSC)cc1   241   +179